Computed reactions, easiest found (gas phase, electronic energies; products apart; machine-learned potential, ±2 kJ/mol)

**CP(C)NC(=S)NO**
- CP(C)N/C(S)=N\O: activation energy 143 kJ/mol, ΔE 23 kJ/mol  ([1,3] hydrogen shift)
- CP(C)/N=C(/S)NO: activation energy 164 kJ/mol, ΔE 67 kJ/mol  ([1,3] hydrogen shift)
- CP(C)[NH2+]/C([S-])=N/O: activation energy 185 kJ/mol, ΔE 89 kJ/mol  ([1,3] hydrogen shift)
- CP(C)/N=C(\[S-])[NH2+]O: activation energy 186 kJ/mol, ΔE 78 kJ/mol  ([1,3] hydrogen shift)
- C=PC.N=C(S)NO: activation energy 222 kJ/mol, ΔE 205 kJ/mol
- C=PC.NC(=S)NO: activation energy 311 kJ/mol, ΔE 146 kJ/mol

---

**NC(=O)NC(=S)NCc1ccccc1**
- N=C(N)O.S=C=NCc1ccccc1: activation energy 182 kJ/mol, ΔE 154 kJ/mol
- N=C(S)NCc1ccccc1.N=C=O: activation energy 189 kJ/mol, ΔE 153 kJ/mol  (loss of isocyanic acid)
- N/C(O)=N\C(=S)NCc1ccccc1: activation energy 219 kJ/mol, ΔE 44 kJ/mol  ([1,3] hydrogen shift)
- [NH3+]/C([O-])=N/C(=S)NCc1ccccc1: activation energy 224 kJ/mol, ΔE 159 kJ/mol  ([1,3] hydrogen shift)